Calculated reaction path (gas phase, electronic energies; ±0.7 kcal/mol)

CC1(N)C=C=NNC1 → C/C(N)=C\C#N.C=N (retro-[4+2] cycloaddition)

Reactant (Å):
C -0.383 1.529 0.042
C -0.347 0.029 0.277
N -0.865 -0.255 1.608
C -1.048 -0.779 -0.827
C -0.273 -0.779 -1.904
N 0.870 -0.282 -2.130
N 1.745 -0.565 -1.077
C 1.109 -0.520 0.258
H -1.409 1.894 0.107
H 0.213 2.037 0.799
H 0.002 1.776 -0.945
H -1.793 0.135 1.707
H -0.943 -1.254 1.754
H -1.853 -1.466 -0.617
H 2.522 0.068 -1.172
H 1.734 0.100 0.897
H 1.080 -1.525 0.682

Transition state (Å), 10.9 kcal/mol above it:
C -0.282 1.508 0.010
C -0.379 0.018 0.276
N -0.894 -0.199 1.609
C -1.041 -0.783 -0.797
C -0.314 -0.688 -1.930
N 0.706 -0.384 -2.480
N 1.928 -0.566 -0.895
C 1.125 -0.621 0.271
H -1.271 1.961 0.072
H 0.358 1.971 0.760
H 0.119 1.709 -0.980
H -1.753 0.315 1.749
H -1.090 -1.178 1.774
H -1.654 -1.641 -0.566
H 2.172 0.409 -1.074
H 1.612 -0.034 1.054
H 1.017 -1.653 0.606

Product (Å), at -49.9 kcal/mol:
C -1.164 1.418 0.484
C -1.042 -0.070 0.459
N -1.131 -0.674 1.690
C -0.807 -0.784 -0.664
C -0.537 -0.150 -1.904
N -0.298 0.373 -2.911
N 2.855 -1.127 -0.879
C 2.394 -0.160 -0.193
H -2.140 1.706 0.874
H -0.402 1.849 1.134
H -1.058 1.833 -0.514
H -1.653 -0.186 2.396
H -1.239 -1.673 1.713
H -0.725 -1.861 -0.631
H 2.937 -0.852 -1.857
H 2.139 0.816 -0.608
H 2.232 -0.306 0.872

Changing bonds at start, saddle and product (Å; atoms numbered as listed): C2–C8 1.56, 1.63, 3.50; N6–N7 1.40, 2.01, 4.04


CC(C)=C(C#N)NNC(O)F → CC(C)=C(C#N)NNC=O.F (loss of hydrogen fluoride)

Reactant (Å):
C -0.455 0.467 -2.150
C -0.916 0.876 -0.790
C -1.374 2.289 -0.625
C -0.871 0.011 0.240
C -1.321 0.387 1.551
N -1.675 0.635 2.627
N -0.367 -1.313 0.102
N 1.043 -1.346 -0.062
C 1.742 -1.398 1.166
O 3.066 -1.584 0.872
F 1.303 -2.473 1.957
H -1.088 0.922 -2.911
H 0.566 0.812 -2.319
H -0.467 -0.614 -2.262
H -2.232 2.479 -1.272
H -1.649 2.524 0.399
H -0.582 2.973 -0.937
H -0.650 -1.899 0.878
H 1.291 -2.144 -0.633
H 1.535 -0.512 1.768
H 3.547 -1.682 1.696

Transition state (Å), 28.9 kcal/mol above it:
C -0.505 0.368 -2.164
C -0.942 0.880 -0.830
C -1.416 2.295 -0.767
C -0.870 0.102 0.265
C -1.290 0.565 1.555
N -1.623 0.890 2.617
N -0.360 -1.232 0.208
N 1.034 -1.309 0.079
C 1.836 -1.187 1.114
O 3.112 -1.370 0.947
F 1.993 -2.836 2.205
H -1.149 0.766 -2.947
H 0.512 0.700 -2.382
H -0.528 -0.718 -2.200
H -2.277 2.423 -1.425
H -1.695 2.599 0.239
H -0.635 2.965 -1.130
H -0.640 -1.793 1.003
H 1.383 -1.791 -0.735
H 1.423 -0.719 2.001
H 3.077 -2.189 1.638

Product (Å), at -8.1 kcal/mol:
C -0.411 0.480 -2.095
C -0.885 0.902 -0.741
C -1.052 2.368 -0.503
C -1.111 -0.006 0.225
C -1.612 0.362 1.516
N -2.031 0.596 2.572
N -0.882 -1.403 0.035
N 0.449 -1.773 -0.159
C 1.422 -1.573 0.752
O 2.591 -1.843 0.541
F 4.042 -1.312 2.633
H -0.823 1.140 -2.857
H 0.677 0.549 -2.160
H -0.707 -0.544 -2.317
H -1.796 2.773 -1.189
H -1.356 2.593 0.515
H -0.112 2.884 -0.706
H -1.306 -1.967 0.757
H 0.695 -2.132 -1.067
H 1.060 -1.152 1.699
H 3.596 -1.528 1.838

Changing bonds at start, saddle and product (Å; atoms numbered as listed): C9–F11 1.41, 1.98, 3.24; O10–H21 0.96, 1.07, 1.67; F11–H21 2.39, 1.38, 0.94